Easiest calculated reactions found for COc1ccc(CS(=O)(=O)Cl)cc1, by partner (electronic energies, gas phase; reactants and products apart; closed-shell steps only; from a machine-learned potential)

| partner | products | barrier (eV) | reaction energy (eV) |
|---|---|---|---|
| phosphaethene | COC1=CC(PC)/C(=C\S(=O)(=O)Cl)C=C1 | 1.19 ± 0.05 | 0.00 ± 0.05 |
| methyl vinyl ether | COc1ccc(C=S(=O)(Cl)OC(C)OC)cc1 | 1.75 ± 0.05 | 0.94 ± 0.05 |
| water | COc1ccc(CS(=O)(O)(O)Cl)cc1 | 1.83 ± 0.04 | 1.40 ± 0.04 |
| silane | COc1ccc(C[SH](=O)(Cl)O[SiH3])cc1 | 1.87 ± 0.04 | 0.62 ± 0.04 |
| hydroxylamine | COc1ccc(CS(=O)(O)(Cl)NO)cc1 | 2.21 ± 0.05 | 1.64 ± 0.05 |
| methylamine | CN=S(=O)(O)Cc1ccc(OC)cc1.Cl | 2.29 ± 0.05 | 0.78 ± 0.05 |
| hydrogen cyanide | COc1ccc(C=S(=O)(Cl)OC=N)cc1 | 2.41 ± 0.05 | 1.82 ± 0.05 |
| methylborane | COc1ccc(CS2(=[OH+])(Cl)O[BH-]2C)cc1 | 2.66 ± 0.05 | 0.88 ± 0.05 |
| phosphine | COc1ccc(CS(=O)(O)=P)cc1.Cl | 2.93 ± 0.10 | 0.81 ± 0.04 |
| 1,3-butadiene | C=CCCOS(=O)(Cl)=Cc1ccc(OC)cc1 | 2.98 ± 0.05 | 1.38 ± 0.05 |